Computed reactions, easiest found (gas phase, no zero-point energy; reactants and products apart; ±0.8 kcal/mol)

{"reactant": "C=[O+][O-].CC(=O)OP(=O)(O)O", "reactions_kcal_mol": [{"product": "CC1(O)OOCOP(=O)(O)O1", "reaction_energy": -48, "barrier": -8}, {"product": "CC1(OP(=O)(O)O)OCOO1", "reaction_energy": -44, "barrier": -4, "type": "[3+2] cycloaddition"}, {"product": "CC1(O)OOC[OH+]P(=O)([O-])O1", "reaction_energy": -18, "barrier": 8}, {"product": "C=O.CC(=O)OOP(=O)(O)O", "reaction_energy": -29, "barrier": 23}]}